Isomers by computed energy, kcal/mol (electronic energies, gas phase; best shapes found; machine-learned potential, ±0.6 kcal/mol)

C[C@@H]1NN(C)[C@](C)(Cl)S1  0
C/C=N/N(C)C(C)(S)Cl  16
C=CNN(C)C(C)(S)Cl  22